Calculated start, saddle point and product (electronic energies, gas phase; ±0.6 kcal/mol)

C=C1OCSC1(C)Cl → C=C1OCSC1=C.Cl (loss of hydrogen chloride)

15
reactant, positions in Å
C 1.903 0.520 -0.003
C 0.676 0.229 -0.424
O 0.399 0.055 -1.750
C -0.933 -0.375 -1.976
S -1.490 -1.188 -0.463
C -0.535 0.036 0.449
C -0.263 -0.401 1.870
Cl -1.430 1.624 0.500
H 2.097 0.663 1.047
H 2.711 0.636 -0.707
H -0.937 -1.077 -2.803
H -1.568 0.485 -2.187
H 0.315 0.361 2.387
H -1.201 -0.538 2.401
H 0.292 -1.337 1.862

15
transition state, 37.0 kcal/mol above the reactant
C 2.015 0.205 -0.111
C 0.783 -0.174 -0.472
O 0.395 -0.242 -1.778
C -1.004 -0.247 -1.888
S -1.626 -1.098 -0.392
C -0.253 -0.625 0.439
C -0.258 -0.400 1.847
Cl -1.370 2.158 0.652
H 2.297 0.201 0.927
H 2.727 0.532 -0.852
H -1.291 -0.777 -2.789
H -1.413 0.765 -1.822
H -0.683 0.707 1.715
H -0.999 -0.961 2.406
H 0.714 -0.349 2.321

15
product, 12.3 kcal/mol relative to the reactant
C 2.061 0.143 -0.106
C 0.828 -0.252 -0.418
O 0.420 -0.306 -1.725
C -0.987 -0.293 -1.831
S -1.632 -1.209 -0.399
C -0.227 -0.702 0.518
C -0.142 -0.729 1.855
Cl -1.540 2.567 0.794
H 2.396 0.123 0.918
H 2.742 0.472 -0.875
H -1.267 -0.793 -2.751
H -1.358 0.731 -1.807
H -1.064 1.452 1.218
H -0.969 -1.064 2.462
H 0.775 -0.449 2.351

Bond lengths, start to saddle to product (Å; atoms in order): C6–Cl8 1.82, 3.01, 3.53; C7–H13 1.09, 1.19, 2.45; Cl8–H13 2.86, 1.93, 1.28


CC1=C(Br)C=C(F)C1 → CC1C=C(F)C=C1Br ([1,5] hydrogen shift)

14
reactant, positions in Å
C -1.094 1.601 -0.395
C -0.335 0.363 -0.083
C -0.735 -0.742 0.573
Br -2.437 -1.040 1.304
C 0.327 -1.750 0.673
C 1.387 -1.219 0.056
F 2.586 -1.777 -0.100
C 1.105 0.143 -0.484
H -2.110 1.535 -0.012
H -1.145 1.768 -1.472
H -0.617 2.476 0.048
H 0.244 -2.710 1.152
H 1.235 0.177 -1.568
H 1.769 0.891 -0.046

14
transition state, 33.5 kcal/mol above the reactant
C -0.987 1.643 -0.317
C -0.278 0.339 -0.157
C -0.684 -0.798 0.559
Br -2.439 -1.091 1.148
C 0.377 -1.688 0.732
C 1.490 -1.117 0.132
F 2.687 -1.703 0.026
C 1.172 0.117 -0.443
H -2.054 1.486 -0.451
H -0.606 2.190 -1.179
H -0.841 2.263 0.567
H 0.324 -2.670 1.171
H 0.191 -0.113 -1.287
H 1.830 0.859 -0.857

14
product, 1.6 kcal/mol relative to the reactant
C -0.797 1.567 -0.142
C -0.316 0.197 -0.615
C -0.723 -0.918 0.313
Br -2.511 -1.252 0.733
C 0.343 -1.588 0.776
C 1.512 -0.954 0.173
F 2.739 -1.393 0.444
C 1.183 0.065 -0.630
H -1.884 1.600 -0.104
H -0.451 2.344 -0.821
H -0.408 1.777 0.853
H 0.364 -2.422 1.457
H -0.724 -0.007 -1.610
H 1.853 0.701 -1.185

Changing bonds at start, saddle and product (Å; atoms numbered as listed): C8–H13 1.09, 1.31, 2.15; C2–H13 2.17, 1.30, 1.09